Calculated start, saddle point and product (electronic energies, gas phase; ±0.7 kcal/mol)

CCN(C)C(C)C#CCO → C#CC(C)N(C)CC.C=O (loss of formaldehyde)

Reactant (Å):
C 0.92 -0.22 2.22
C 1.43 -0.30 0.78
N 1.04 0.79 -0.12
C 1.62 2.05 0.29
C -0.42 0.91 -0.27
C -0.78 1.93 -1.35
C -1.01 -0.39 -0.62
C -1.53 -1.43 -0.92
C -2.11 -2.73 -1.30
O -1.32 -3.83 -0.87
H 1.24 0.70 2.71
H 1.31 -1.06 2.79
H -0.17 -0.28 2.26
H 2.52 -0.33 0.78
H 1.09 -1.24 0.33
H 2.68 1.89 0.52
H 1.56 2.78 -0.51
H 1.14 2.48 1.18
H -0.88 1.24 0.68
H -0.27 1.68 -2.28
H -1.86 1.90 -1.52
H -0.51 2.93 -1.04
H -2.26 -2.75 -2.38
H -3.08 -2.86 -0.82
H -0.42 -3.68 -1.18

Transition state (Å), 89 kcal/mol above it:
C 1.10 -0.22 2.24
C 1.63 -0.29 0.81
N 1.17 0.77 -0.11
C 1.68 2.07 0.29
C -0.28 0.80 -0.26
C -0.71 1.76 -1.38
C -0.77 -0.55 -0.58
C -1.16 -1.68 -0.85
C -2.62 -2.81 -1.40
O -2.06 -3.97 -1.23
H 1.35 0.72 2.73
H 1.53 -1.03 2.82
H 0.02 -0.35 2.27
H 2.72 -0.23 0.82
H 1.36 -1.25 0.36
H 2.74 1.98 0.51
H 1.57 2.78 -0.52
H 1.18 2.48 1.18
H -0.78 1.11 0.67
H -0.16 1.52 -2.29
H -1.78 1.66 -1.56
H -0.51 2.79 -1.09
H -2.71 -2.38 -2.41
H -3.37 -2.45 -0.69
H -1.19 -3.03 -0.94

Product (Å), at 17 kcal/mol:
C 1.45 -0.07 2.31
C 1.92 -0.21 0.86
N 1.41 0.78 -0.09
C 1.88 2.12 0.23
C -0.05 0.76 -0.22
C -0.52 1.62 -1.39
C -0.54 -0.61 -0.41
C -0.98 -1.72 -0.57
C -3.89 -3.08 -1.66
O -3.14 -3.96 -1.34
H 1.72 0.90 2.74
H 1.91 -0.84 2.92
H 0.37 -0.19 2.39
H 3.01 -0.13 0.83
H 1.66 -1.19 0.49
H 2.95 2.07 0.43
H 1.73 2.79 -0.61
H 1.39 2.56 1.11
H -0.53 1.15 0.70
H -0.02 1.29 -2.30
H -1.60 1.52 -1.51
H -0.30 2.67 -1.22
H -3.60 -2.02 -1.60
H -4.91 -3.29 -2.03
H -1.37 -2.71 -0.71

Bond lengths, start to saddle to product (Å; atoms in order): C8-C9 1.46, 1.92, 3.39; O10-H25 0.96, 1.31, 2.26; C8-H25 2.51, 1.35, 1.07